Calculated start, saddle point and product (gas phase, no zero-point energy; from a machine-learned potential, ±3 kJ/mol)

CC[C@@H](O)/N=N/[C@@](C)(O)NC → CCC(O)/N=N/C(C)=O.CN (loss of methylamine)

Start (Å)
C 1.79 -1.52 -3.32
C 0.73 -1.44 -2.23
C 1.21 -0.61 -1.05
O 1.54 0.69 -1.43
N 0.18 -0.69 0.00
N -0.25 0.42 0.32
C -1.30 0.44 1.36
C -2.57 0.91 0.67
O -1.45 -0.84 1.91
N -0.94 1.37 2.40
C 0.39 1.16 2.97
H 1.42 -2.08 -4.18
H 2.06 -0.52 -3.66
H 2.68 -2.01 -2.96
H 0.46 -2.43 -1.87
H -0.18 -0.97 -2.61
H 2.09 -1.09 -0.60
H 0.96 1.26 -0.91
H -2.42 1.87 0.19
H -3.36 1.00 1.41
H -2.86 0.18 -0.08
H -1.92 -0.71 2.74
H -1.04 2.31 2.06
H 1.21 1.36 2.26
H 0.48 0.14 3.31
H 0.51 1.82 3.82

Saddle point (Å), 160 kJ/mol above the start
C 1.90 -1.77 -3.16
C 0.75 -1.62 -2.17
C 1.17 -0.82 -0.95
O 1.62 0.45 -1.30
N 0.04 -0.82 -0.01
N -0.28 0.32 0.34
C -1.46 0.36 1.25
C -2.56 1.08 0.50
O -1.80 -0.74 1.92
N -1.01 1.19 2.50
C 0.41 1.45 2.71
H 1.59 -2.35 -4.03
H 2.25 -0.80 -3.49
H 2.74 -2.29 -2.70
H 0.39 -2.59 -1.83
H -0.09 -1.10 -2.64
H 1.96 -1.36 -0.41
H 1.06 1.06 -0.80
H -2.22 1.99 0.02
H -3.38 1.29 1.18
H -2.93 0.40 -0.27
H -1.45 0.14 2.90
H -1.58 2.02 2.63
H 0.81 2.15 1.97
H 0.95 0.51 2.64
H 0.55 1.86 3.71

Product (Å), 23 kJ/mol from the start
C 1.80 -1.27 -3.51
C 0.60 -1.21 -2.57
C 1.03 -1.26 -1.11
O 1.87 -0.19 -0.81
N -0.19 -1.32 -0.29
N -0.19 -0.46 0.61
C -1.38 -0.54 1.45
C -2.65 -0.16 0.77
O -1.23 -0.86 2.59
N -0.97 2.25 2.45
C 0.47 2.14 2.73
H 1.48 -1.23 -4.55
H 2.47 -0.44 -3.32
H 2.36 -2.20 -3.36
H -0.08 -2.05 -2.75
H 0.04 -0.29 -2.72
H 1.53 -2.22 -0.91
H 1.53 0.18 0.02
H -2.54 0.86 0.39
H -3.47 -0.20 1.48
H -2.83 -0.83 -0.07
H -1.49 1.80 3.19
H -1.25 3.22 2.45
H 1.02 2.61 1.92
H 0.74 1.08 2.74
H 0.78 2.59 3.67

Bond lengths, start to saddle to product (Å; atoms in order): C7-N10 1.44, 1.56, 2.99; O9-H22 0.96, 1.36, 2.73; N10-H22 2.32, 1.21, 1.01


C#CCC1(Cl)CC1 → C#CCC(=C)CCl

Start (Å)
C 0.43 -1.00 -2.81
C 0.34 -1.05 -1.61
C 0.21 -1.09 -0.16
C 0.36 0.26 0.48
Cl 1.99 0.93 0.33
C -0.77 1.23 0.44
C -0.37 0.57 1.74
H 0.53 -0.95 -3.87
H -0.77 -1.48 0.11
H 0.95 -1.78 0.26
H -0.53 2.27 0.32
H -1.68 0.90 -0.05
H -1.01 -0.20 2.14
H 0.13 1.18 2.48

Saddle point (Å), 243 kJ/mol above the start
C 0.03 -0.96 -2.76
C 0.02 -1.03 -1.55
C -0.01 -1.09 -0.10
C 0.05 0.27 0.56
Cl 2.28 0.65 0.51
C -0.61 1.37 -0.02
C -0.03 0.35 1.96
H 0.05 -0.91 -3.82
H -0.94 -1.57 0.21
H 0.82 -1.68 0.27
H -0.60 2.33 0.48
H -1.11 1.27 -0.97
H -0.13 -0.53 2.57
H -0.01 1.32 2.43

Product (Å), -32 kJ/mol from the start
C -0.61 -1.09 -2.78
C -0.27 -1.05 -1.63
C 0.14 -1.00 -0.23
C -0.02 0.35 0.43
Cl 2.14 0.12 2.08
C -0.49 1.44 -0.19
C 0.37 0.41 1.87
H -0.91 -1.15 -3.80
H -0.43 -1.74 0.34
H 1.19 -1.30 -0.15
H -0.57 2.38 0.34
H -0.79 1.40 -1.23
H -0.12 -0.37 2.45
H 0.16 1.38 2.30

Bond lengths, start to saddle to product (Å; atoms in order): C4-Cl5 1.76, 2.26, 2.72; C6-C7 1.51, 2.29, 2.46; Cl5-C7 2.78, 2.74, 1.80


C=C(C)C(C)(N)/C(F)=C/N → C[C@]1(N)[C@]2(C)C[C@@H](N)[C@]12F

Start (Å)
C 1.08 1.59 0.94
C -0.12 1.38 0.41
C -1.13 2.48 0.29
C -0.53 0.01 -0.14
C -0.48 0.05 -1.66
N -1.94 -0.24 0.25
C 0.36 -1.08 0.39
F 0.24 -1.26 1.74
C 1.18 -1.90 -0.25
N 1.85 -2.97 0.36
H 1.81 0.80 1.05
H 1.36 2.58 1.28
H -2.01 2.28 0.89
H -1.48 2.60 -0.74
H -0.69 3.43 0.61
H -0.80 -0.91 -2.08
H -1.16 0.82 -2.02
H 0.53 0.27 -2.01
H -1.99 -0.34 1.25
H -2.23 -1.12 -0.15
H 1.31 -1.80 -1.32
H 2.76 -3.15 -0.04
H 1.90 -2.88 1.36

Saddle point (Å), 263 kJ/mol above the start
C 1.15 0.74 0.74
C -0.12 0.99 0.15
C -0.76 2.33 0.07
C -0.86 -0.28 -0.26
C -1.07 -0.34 -1.76
N -2.17 -0.33 0.39
C 0.14 -1.35 0.18
F -0.09 -1.86 1.43
C 1.50 -0.95 0.00
N 2.51 -1.69 0.66
H 1.20 0.26 1.73
H 1.87 1.56 0.69
H -1.43 2.51 0.91
H -1.35 2.45 -0.84
H 0.01 3.11 0.09
H -1.51 -1.31 -2.03
H -1.74 0.45 -2.09
H -0.13 -0.24 -2.29
H -2.06 -0.49 1.38
H -2.70 -1.11 0.02
H 1.76 -0.71 -1.02
H 3.40 -1.22 0.63
H 2.27 -1.90 1.61

Product (Å), 75 kJ/mol from the start
C 1.33 0.69 0.11
C -0.17 0.67 0.42
C -0.84 1.65 1.33
C -0.89 -0.10 -0.67
C -0.53 -0.03 -2.13
N -2.33 -0.15 -0.50
C -0.10 -0.86 0.35
F -0.72 -1.80 1.12
C 1.39 -0.87 0.12
N 2.12 -1.50 1.20
H 1.90 1.09 0.94
H 1.62 1.20 -0.81
H -0.33 1.70 2.29
H -1.88 1.41 1.50
H -0.81 2.65 0.88
H -0.95 -0.89 -2.66
H -0.95 0.88 -2.57
H 0.54 -0.03 -2.30
H -2.56 -0.37 0.46
H -2.69 -0.92 -1.05
H 1.71 -1.33 -0.82
H 3.11 -1.31 1.11
H 1.82 -1.13 2.09

Bond lengths, start to saddle to product (Å; atoms in order): C1-C9 3.69, 1.88, 1.57; C2-C7 2.50, 2.35, 1.53